Calculated reactions (gas phase, electronic energies; relative to separate molecules; from a machine-learned potential, ±3 kJ/mol)

# C=C1NCC1F.N#CC=C1SS1

| product | barrier (kJ/mol) |
|---|---|
| N#C/C=C(\[S-])SCC1=[NH+]CC1F | 71 |
| N=C(C=C1SS1)CC1=NCC1F | 96 |
| C=C1SS1.N#CCC1=NCC1F | 273 |

# [BH3-]OC(/C=C/CC(C)=O)=[O+]\C

| product | barrier (kJ/mol) |
|---|---|
| BO/C(=C\CCC(C)=O)OC | 79 |
| BOC(=O)/C=C/CC(C)=O.C | 227 |
| [BH3-]O/C(=C/C=C\C(C)=[OH+])OC | 244 |

# C=NC(C=N)(CF)CS

| product | barrier (kJ/mol) |
|---|---|
| N=CC1(CF)CSCN1 | 149 |
| C/N=C(/C=N)CF.C=S | 176 |
| C#N.N/C=C(/CF)CS | 182 |
| CSC/N=C(/C=N)CF | 330 |